Calculated reaction path (gas phase, no zero-point energy; from a machine-learned potential, ±0.5 kcal/mol)

C1CC2OCN2O1 → C1=NOCC1.C=O (retro-[2+2] cycloaddition)

Reactant (Å):
C -0.266 -1.284 -0.508
C 1.062 -0.813 0.057
C 0.788 0.661 0.231
O -0.053 0.959 1.356
C -1.114 1.280 0.445
N -0.281 1.014 -0.747
O -0.669 -0.218 -1.371
H -0.997 -1.443 0.288
H -0.202 -2.176 -1.125
H 1.326 -1.271 1.007
H 1.867 -0.961 -0.662
H 1.661 1.308 0.188
H -1.410 2.325 0.517
H -1.976 0.617 0.526

Transition state (Å), 45.0 kcal/mol above it:
C -0.091 -1.471 -0.457
C 1.217 -0.787 -0.068
C 0.736 0.609 0.020
O -0.806 0.668 1.546
C -1.213 1.408 0.509
N -0.369 0.800 -0.676
O -0.832 -0.449 -1.153
H -0.644 -1.769 0.431
H 0.030 -2.297 -1.150
H 1.622 -1.119 0.883
H 1.990 -0.863 -0.838
H 1.241 1.457 0.453
H -0.871 2.455 0.470
H -2.275 1.356 0.236

Product (Å), at -5.8 kcal/mol:
C 0.024 -1.260 -0.457
C 1.451 -0.778 -0.238
C 1.249 0.684 -0.500
O -1.457 0.484 1.979
C -1.977 1.210 1.166
N 0.130 0.975 -1.037
O -0.620 -0.199 -1.202
H -0.505 -1.374 0.489
H -0.058 -2.165 -1.050
H 1.815 -0.978 0.767
H 2.164 -1.191 -0.952
H 1.958 1.476 -0.318
H -1.866 2.302 1.217
H -2.575 0.813 0.335

Changing bonds at start, saddle and product (Å; atoms numbered as listed): C3–O4 1.44, 2.17, 3.67; C5–N6 1.48, 1.58, 3.06